Calculated relative energies of isomers, kcal/mol (electronic energies, gas phase; best shapes found; machine-learned potential)

CCC(C=O)=C(C)C < C=C(C)C(C=O)CC < CC/C=C(\C)CC=O < C=C(C)/C(=C/O)CC < CCC1=C(C)CC1O
0.0, 4.6 ± 0.3, 5.0 ± 0.3, 8.4 ± 0.3, 16.5 ± 0.3

C/C(C=O)=C(\O)CCl < CO/C=C/C(=O)CCl < COC=C=C(O)CCl
0.0, 10.2 ± 0.6, 37.7 ± 0.6

CC/C=C(\C=O)C(N)O < C/C=C\C(=C/O)C(N)O < CCC[C@@]1(C=O)O[C@@H]1N < CC/C=C1/[C@H](N)O[C@@H]1O < NC(O)/C(=C/O)C1CC1
0.0, 8.5 ± 0.6, 13.0 ± 0.6, 13.5 ± 0.6, 17.3 ± 0.6

C=C1[SiH2]OCC(=O)S1 < O=C1CO[SiH2]C(=S)C1 < C=C1[SiH2]OC=C(O)S1 < C#C[SiH2]OCC(=O)S < C#C[SiH2]OCC(O)=S < C=C(S)[SiH2]OC=C=O < CC1=[S+]C([O-])=CO[SiH2]1
0.0, 4.5 ± 0.6, 15.6 ± 0.6, 23.2 ± 0.6, 26.2 ± 0.6, 35.6 ± 0.6, 39.9 ± 2.1

CC(O)(N=O)C(=O)C=N < CC1(N=O)ONCC1=O < C/C(=N/O)C(=O)CN=O < C/C(=N/O)ONC=C=O < C=C(N=O)C(=O)CNO < C/C(N=O)=C(\[O-])C[NH+]=O
0.0, 27.8 ± 0.6, 28.3 ± 0.7, 35.6 ± 0.7, 42.0 ± 0.6, 46.4 ± 0.6

CNC1CNCO1 < C/N=C/OCNC < C=NCC(O)NC < CN/C=C/NCO < C/N=C\CNCO
0.0, 2.6 ± 0.5, 6.6 ± 0.5, 10.6 ± 0.5, 11.5 ± 0.5

C=NC(=C)C1=CC1 < C1=C(C2=NCC2)C1 < C#[N+][C-](C)C1=CC1 < C=C1N(C)C12C=C2
0.0, 3.4 ± 0.5, 24.1 ± 0.5, 33.2 ± 0.5

C=C(C=N)C(=O)C#CF < O=C(C#CF)C1=CNC1 < O=C1/C(=C\F)C12C=NC2 < O/C(C#CF)=C1/C=NC1 < N=CC1=C(C#CF)OC1 < [O-]C(=C=CF)C1=C[NH+]=C1
0.0, 14.6 ± 0.6, 16.3 ± 0.6, 20.6 ± 0.6, 20.7 ± 0.7, 57.8 ± 2.1

O=C(Cl)CCC/C=N/O < O=N[C@@H]1CCC[C@@]1(O)Cl < O=N[C@@]1(O)CCC[C@@H]1Cl
0.0, 16.3 ± 0.6, 19.5 ± 0.6

N#CC(CS)C(=O)O < N#CC(CS)=C(O)O < N=C=C(CS)C(=O)O < N=C=C1CSC1(O)O < O=C(O)C1=[C-][NH2+]SC1
0.0, 15.0 ± 0.6, 17.4 ± 0.6, 46.3 ± 0.6, 58.7 ± 0.6